Loss of ethylene: 6 computed examples (electronic energies, gas phase; closed-shell steps only; from a machine-learned potential)

(barrier; kcal/mol)
- C=C(N)N(C=O)CC → C/C(N)=N\C=O.C=C: 58.8 ± 0.6
- C=CC(CC)N=C=O → C/C=C/N=C=O.C=C: 59.5 ± 0.6
- CCC(O)(C#CCCl)NN → C=C.NNC(O)=C=CCCl: 59.8 ± 0.7
- C=CC(O)(CC)CO → C/C=C(\O)CO.C=C: 63.0 ± 0.3
- C=CC(N)(O)NC → C=C.CNC(N)=O: 65.2 ± 0.5
- CCNC(=C=O)CC → C=C.CCNC#CO: 67.9 ± 0.6